Calculated reaction path (electronic energies, gas phase; from a machine-learned potential, ±0.4 kcal/mol)

CC1C(=O)CCC1=C=O → C=CC(=O)CCC#CO

Start (Å)
C 1.4 -0.4 1.5
C 0.9 0.1 0.1
C 0.1 1.4 0.2
O 0.4 2.3 0.8
C -1.2 1.2 -0.6
C -1.0 -0.1 -1.4
C -0.1 -0.9 -0.6
C -0.1 -2.2 -0.3
O -0.2 -3.3 -0.1
H 2.0 0.4 1.9
H 2.1 -1.2 1.4
H 0.6 -0.6 2.2
H 1.7 0.3 -0.5
H -2.0 1.1 0.1
H -1.4 2.1 -1.2
H -2.0 -0.6 -1.6
H -0.6 0.1 -2.4

Saddle point (Å), 69.8 kcal/mol above the start
C 1.7 -0.4 1.3
C 1.0 0.2 0.2
C -0.1 1.2 0.4
O -0.2 1.8 1.4
C -1.1 1.3 -0.8
C -1.1 -0.0 -1.6
C -0.6 -1.1 -0.7
C -0.4 -1.9 0.2
O 0.1 -2.5 1.1
H 1.4 0.0 2.3
H 2.7 -0.8 1.2
H 1.0 -1.6 1.4
H 1.5 0.1 -0.8
H -2.0 1.5 -0.3
H -0.8 2.2 -1.4
H -2.1 -0.2 -1.9
H -0.5 0.1 -2.5

Product (Å), 48.0 kcal/mol from the start
C 2.5 1.1 0.8
C 1.5 1.0 -0.1
C 0.1 1.0 0.4
O -0.1 1.1 1.6
C -1.0 1.0 -0.7
C -0.9 -0.4 -1.4
C -1.1 -1.5 -0.4
C -1.2 -2.3 0.4
O -1.3 -3.3 1.3
H 2.4 1.0 1.8
H 3.6 1.1 0.4
H -1.2 -2.9 2.2
H 1.7 1.1 -1.2
H -1.9 1.1 -0.2
H -0.8 1.7 -1.4
H -1.7 -0.4 -2.1
H 0.0 -0.5 -1.9

Bond lengths, start to saddle to product (Å; atoms in order): C1–H12 1.09, 1.42, 5.65; C2–C7 1.51, 2.21, 3.67; O9–H12 3.63, 1.19, 0.96